Calculated reactions, lowest barriers found (gas phase, no zero-point energy; products apart; closed-shell steps only; ±2 kJ/mol)

{
 "reactant": "C=NC=C=C(N)F",
 "reactions_kj_mol": [
  {
   "product": "C=[NH+]C=C=C([NH-])F",
   "barrier": 123,
   "reaction_energy": 105,
   "type": "[1,5] hydrogen shift"
  },
  {
   "product": "NC#C/C=N\\CF",
   "barrier": 179,
   "reaction_energy": -6,
   "type": "[1,5] shift of a group"
  },
  {
   "product": "[CH]/N=C\\C=C(/N)F",
   "barrier": 183,
   "reaction_energy": 24,
   "type": "[1,4] hydrogen shift"
  },
  {
   "product": "C=N/C=C\\C(=N)F",
   "barrier": 189,
   "reaction_energy": -121,
   "type": "[1,3] hydrogen shift"
  },
  {
   "product": "C=NC=C=C=N.F",
   "barrier": 211,
   "reaction_energy": 59,
   "type": "loss of hydrogen fluoride"
  },
  {
   "product": "CN1C=C1C(=N)F",
   "barrier": 228,
   "reaction_energy": 121
  }
 ]
}
{
 "reactant": "CC1=CCC[Si]1(C)O",
 "reactions_kj_mol": [
  {
   "product": "C/C=C/CC[Si](C)=O",
   "barrier": 260,
   "reaction_energy": 143
  },
  {
   "product": "CC/C=C(/C)[Si](C)=O",
   "barrier": 265,
   "reaction_energy": 137
  },
  {
   "product": "C.CC1=CCC[Si]1=O",
   "barrier": 272,
   "reaction_energy": 150,
   "type": "loss of methane"
  },
  {
   "product": "C[C@]12CCC[Si@@]1(C)O2",
   "barrier": 301,
   "reaction_energy": 142
  },
  {
   "product": "C.CC1=[Si](O)CC=C1",
   "barrier": 352,
   "reaction_energy": 238,
   "type": "loss of methane"
  },
  {
   "product": "C=[Si](O)/C(C)=C\\CC",
   "barrier": 364,
   "reaction_energy": 202
  },
  {
   "product": "CC#CCC[SiH](C)O",
   "barrier": 392,
   "reaction_energy": 153
  }
 ]
}